Calculated start, saddle point and product (gas phase, electronic energies; ±0.4 kcal/mol)

C1C[C@@H]2N[C@@H]2O1 → C1=NCCCO1

13
reactant, positions in Å
C -0.461 1.229 0.051
C -0.817 0.008 -0.807
C 0.194 -1.019 -0.362
N 0.397 -1.201 1.095
C 1.230 -0.264 0.361
O 0.920 1.096 0.397
H -1.066 1.258 0.960
H -0.582 2.176 -0.466
H -1.851 -0.302 -0.657
H -0.669 0.213 -1.867
H 0.390 -1.887 -0.972
H -0.312 -0.717 1.635
H 2.294 -0.441 0.348

13
transition state, 59.1 kcal/mol above the reactant
C -0.336 1.322 0.045
C -0.888 0.094 -0.681
C -0.026 -1.035 -0.142
N 0.620 -0.866 1.482
C 1.219 -0.286 0.413
O 1.062 1.090 0.122
H -0.768 1.398 1.043
H -0.493 2.254 -0.492
H -1.953 -0.051 -0.510
H -0.708 0.173 -1.753
H 0.242 -1.906 -0.724
H -0.503 -1.436 0.843
H 2.202 -0.602 0.074

13
product, -22.4 kcal/mol relative to the reactant
C -0.302 1.246 0.036
C -0.846 0.030 -0.676
C -0.415 -1.202 0.103
N 1.007 -1.185 0.429
C 1.611 -0.074 0.401
O 1.123 1.166 0.153
H -0.722 1.321 1.041
H -0.500 2.171 -0.497
H -1.932 0.093 -0.748
H -0.442 -0.007 -1.689
H -0.613 -2.113 -0.459
H -0.978 -1.277 1.036
H 2.677 -0.023 0.586

Changing bonds at start, saddle and product (Å; atoms numbered as listed): C3–C5 1.47, 1.56, 2.34; N4–H12 1.01, 1.41, 2.08; C3–H12 2.08, 1.17, 1.09


C=C1SC1(C)N → C=C([S-])C(C)=[NH2+] (ring opening)

13
reactant, positions in Å
C -1.968 -0.923 -0.118
C -1.065 0.003 0.178
S -0.861 1.515 1.008
C 0.320 0.348 -0.051
C 1.415 -0.283 0.760
N 0.707 0.742 -1.335
H -2.988 -0.842 0.229
H -1.687 -1.777 -0.715
H 2.263 0.396 0.852
H 1.057 -0.533 1.753
H 1.754 -1.188 0.254
H 1.529 1.328 -1.338
H -0.040 1.180 -1.852

13
transition state, 9.3 kcal/mol above the reactant
C -1.715 -0.991 0.056
C -1.086 0.197 0.188
S -1.563 1.709 0.866
C 0.324 0.324 -0.175
C 1.355 -0.516 0.481
N 0.685 1.184 -1.086
H -2.748 -1.093 0.351
H -1.211 -1.849 -0.370
H 2.367 -0.264 0.171
H 1.251 -0.395 1.557
H 1.145 -1.561 0.253
H 1.653 1.390 -1.258
H -0.026 1.830 -1.411

13
product, 0.3 kcal/mol relative to the reactant
C -1.550 -0.871 0.668
C -1.092 0.308 0.164
S -1.973 1.769 -0.081
C 0.330 0.336 -0.214
C 1.275 -0.812 -0.100
N 0.747 1.466 -0.680
H -2.582 -0.968 0.968
H -0.909 -1.733 0.782
H 2.271 -0.536 -0.440
H 1.334 -1.146 0.932
H 0.917 -1.646 -0.701
H 1.698 1.618 -0.972
H -0.031 2.180 -0.702

Changing bonds at start, saddle and product (Å; atoms numbered as listed): S3–C4 1.97, 2.56, 2.72


C=C(CO)COCC → C=C(C)CO.CC=O (loss of acetaldehyde)

20
reactant, positions in Å
C 2.168 -0.465 -1.146
C 0.835 -0.482 -1.180
C 0.053 -1.762 -1.278
O -0.752 -2.002 -0.131
C 0.026 0.786 -1.162
O -0.926 0.815 -0.104
C -0.324 1.055 1.163
C -1.408 1.004 2.209
H 2.717 0.466 -1.087
H 2.742 -1.380 -1.190
H 0.728 -2.610 -1.367
H -0.574 -1.733 -2.177
H -1.243 -1.187 0.025
H 0.684 1.659 -1.100
H -0.563 0.860 -2.077
H 0.164 2.034 1.144
H 0.441 0.298 1.359
H -0.987 1.198 3.194
H -2.175 1.747 2.002
H -1.874 0.020 2.226

20
transition state, 47.2 kcal/mol above the reactant
C 1.597 -0.197 -0.292
C 0.621 -0.337 -1.291
C -0.178 -1.604 -1.407
O -1.149 -1.712 -0.369
C 0.022 0.854 -1.675
O -0.962 1.205 -0.082
C -0.216 1.176 0.990
C -0.763 0.432 2.189
H 2.300 0.625 -0.371
H 1.982 -1.079 0.208
H 0.464 -2.479 -1.320
H -0.664 -1.638 -2.387
H -1.514 -0.824 -0.254
H 0.592 1.773 -1.646
H -0.827 0.852 -2.342
H 0.317 2.108 1.218
H 0.814 0.414 0.681
H -0.027 0.414 2.993
H -1.661 0.930 2.553
H -1.017 -0.592 1.920

20
product, -2.9 kcal/mol relative to the reactant
C 1.840 -0.499 -0.356
C 0.860 -0.440 -1.488
C -0.305 -1.386 -1.413
O -1.043 -1.246 -0.210
C 0.995 0.398 -2.518
O -1.803 1.437 0.471
C -1.547 1.650 1.635
C -1.012 0.631 2.586
H 2.650 0.214 -0.496
H 2.264 -1.501 -0.268
H 0.055 -2.416 -1.418
H -0.947 -1.251 -2.287
H -1.367 -0.336 -0.163
H 1.837 1.072 -2.591
H 0.263 0.426 -3.315
H -1.713 2.660 2.047
H 1.342 -0.286 0.590
H -0.061 0.984 2.988
H -1.695 0.538 3.430
H -0.879 -0.330 2.096

Changing bonds at start, saddle and product (Å; atoms numbered as listed): C5–O6 1.42, 1.91, 4.22; C7–H17 1.09, 1.32, 3.63; C1–H17 3.14, 1.39, 1.09